Computed activation energies (gas phase, electronic energies; from a machine-learned potential)

reaction, barrier (kJ/mol)
CC(=O)/C=C(\[O-])Cc1ccncc1>>CC(=O)[C@H]1C(=O)CC2=C[CH-]N=C[C@@H]21,188 ± 4
CC(=O)/C=C(\[O-])Cc1ccncc1>>CC(=O)C1C(=O)CC12C=C[N-]C=C2,195 ± 4
CC(=O)/C=C(\[O-])Cc1ccncc1>>C=C([O-])CC(=O)Cc1ccncc1,289 ± 4
CC(=O)/C=C(\[O-])Cc1ccncc1>>C/C(C=O)=C(\[O-])Cc1ccncc1,530 ± 4
CC1(NC=O)N=CC1=S>>C/C(=N\C=C=S)NC=O,107 ± 3
CC1(NC=O)N=CC1=S>>CC1(NC#[O+])NC=C1[S-],177 ± 9
CC1(NC=O)N=CC1=S>>CC1(/N=C/O)N=CC1=S,186 ± 3
CC1(NC=O)N=CC1=S>>C/C(=N\C=O)C(=S)C=N,249 ± 3
CC1(NC=O)N=CC1=S>>C=C1N=CC1=S.N=CO,266 ± 3
CCC(C)(C#CCCP)C=S>>C/C(C#CCCP)=C\S.C=C,190 ± 3
CCC(C)(C#CCCP)C=S>>C=C=CC(C)(C=S)CC.C=P,194 ± 3
CCC(C)(C#CCCP)C=S>>C=CC(C)(C#CCCP)CS,232 ± 3
CCC(C)(C#CCCP)C=S>>CCC(C)(C=S)/C=C1\CCP1,336 ± 3
C=C=CC(CN)(CN)NO>>C=C1[CH-]C(CN)(NO)C[NH2+]1,129 ± 3
C=C=CC(CN)(CN)NO>>C=CC=C(CN)CN.N=O,219 ± 3
C=C=CC(CN)(CN)NO>>C=C=CC(=N)CN.C=N.O,228 ± 3